[1,3] hydrogen shift, calculated (gas phase, no zero-point energy; closed-shell steps only; from a machine-learned potential)

barrier in kcal/mol
N=C(S)/N=C\CN → N=C([S-])/[NH+]=C\CN: 34 ± 1
CO/C(S)=C/CS → COC(=S)CCS: 49 ± 1
COCC[BH-](C)[N+](=O)C(C)CN → COCCB(C)N(O)C(C)CN: 50 ± 2
CS(=O)C1CC(=O)NC1=O → [CH2-][S+](O)C1CC(=O)NC1=O: 52 ± 1
O=C1CC(c2ccc(F)cc2)C(=O)N1 → O=C1CC(c2ccc(F)cc2)C(O)=N1: 54 ± 1
O=C1CCC(=O)N1 → O=C1CCC(O)=N1: 54 ± 1
C=CC1CC(=O)NC1=O → C=CC1CC(O)=NC1=O: 54 ± 1
C=C(NO)[S+]1[BH-]2CN=C(S)C21 → C/C(=N/O)[S+]1[BH-]2CN=C(S)C21: 55 ± 1
O=C1CC(CF)C(=O)N1 → O=C1CC(CF)C(O)=N1: 56 ± 1
O=C1CC(C(F)F)C(=O)N1 → O=C1CC(C(F)F)C(O)=N1: 56 ± 1
O=C1NCON1 → OC1=NCON1: 57 ± 1
O=C1CC(C(F)F)C(=O)N1 → O=C1N=C(O)CC1C(F)F: 57 ± 1
C=NC(=C)NNC → C=N/C(C)=N\NC: 57 ± 1
O=C1NCON1 → OC1=NOCN1: 58 ± 1
C=C(N)NS[C@@H]1O[C@@]1(C)Cl → C=C([NH-])[NH2+]S[C@@H]1O[C@@]1(C)Cl: 60 ± 1
CC(=O)C1CC(=O)NC1=O → C/C(O)=C1/CC(=O)NC1=O: 65 ± 1
C=C(PO)C(C)C=N → C=C(PO)/C(C)=C\N: 69 ± 1
CC(=O)CC(CO)CF → C/C(O)=C\C(CO)CF: 70 ± 1
O=C=NCNC=O → O=C=[NH+]C/N=C\[O-]: 71 ± 1
C/C(Br)=N/CN → C=C(Br)NCN: 71 ± 1
CC1=CN(N)C(=O)C1 → Cc1cc(O)n(N)c1: 72 ± 1
NCC1=NCCN1 → NC=C1NCCN1: 74 ± 1
N#CC1CC(=O)NC1=O → N#CC1C=C(O)NC1=O: 78 ± 1
O=C1CC(C(F)F)C(=O)N1 → O=C1CC(C(F)F)=C(O)N1: 80 ± 1
CC1CC(=O)NC1=O → CC1=C(O)NC(=O)C1: 82 ± 1